Ring closure (ring of 5), calculated (gas phase, no zero-point energy)

(reaction energy; kJ/mol)
O=C=C(F)N1NC1N=O → O=C1C(F)=[N+]2NC2N1[O-]: -77 ± 9
C=[O+]COc1ccccc1 → C1=CC2(C=C[CH+]1)COCO2: +36 ± 2
C#CCCC(C)([O-])O → [CH-]=C1CCC(C)(O)O1: +62 ± 2
CC#CCC(C)([O-])O → CC1=[C-]CC(C)(O)O1: +33 ± 2
C=CCC(C)([O-])O → CC1(O)C[CH-]CO1: +117 ± 2
N=CN=C=C=C=C=S → [S-]C#CC1=C=[N+]=CN1: +29 ± 9
C=COC#CCC(C)(Cl)CN → CC(Cl)(CN)CC1=[C-][O+]=CC1: +69 ± 3
C#C[C@@]1(C)CN[C@H](C)O1 → CC1OC2(C)[C-]=C[NH+]1C2: +196 ± 3